Retro-[2+2] cycloaddition, calculated barrier and reaction energy (gas phase, electronic energies; products apart; closed-shell steps only; from a machine-learned potential)

(barrier, reaction energy; eV)
ClC1(Br)C=NC1 → C#N.C=C(Cl)Br: 3.14 ± 0.09, 0.00 ± 0.02
CC1OC/C1=C(/F)NN → C=C=C(F)NN.CC=O: 2.08 ± 0.09, 0.81 ± 0.03
CC1NCN1C → C=NC.CC=N: 2.04 ± 0.02, 0.23 ± 0.02
C[C@H](F)C1=NC[C@@H]1N → C=CN.CC(F)C#N: 2.34 ± 0.09, -0.07 ± 0.02
C=C(C)C1(N)CCO1 → C=C(C)C(=C)N.C=O: 1.60 ± 0.03, 0.57 ± 0.02
CSC[C@]1(F)NP[C@H]1Cl → CSCC(=N)F.P=CCl: 2.56 ± 0.03, 1.05 ± 0.03
C/N=C1\CCC1[SiH2]Cl → C=C.CN=C=C[SiH2]Cl: 2.72 ± 0.03, 1.10 ± 0.02
CCC1(CC)COC1=O → C=C(CC)CC.O=C=O: 1.90 ± 0.02, -0.54 ± 0.02
CC1NCN1C → C/C=N\C.C=N: 2.12 ± 0.02, 0.40 ± 0.02
CCSC1CC(=O)O1 → C=C=O.CCSC=O: 2.19 ± 0.03, 0.92 ± 0.02
C=C(C)C1(N)CCO1 → C=C.C=C(C)C(N)=O: 2.27 ± 0.02, -0.30 ± 0.02
CC1NCN1C → C/C=N/C.C=N: 2.25 ± 0.09, 0.25 ± 0.02